Computed reactions, easiest found (electronic energies, gas phase; reactants and products apart; closed-shell steps only; machine-learned potential)

C[C@H]1C[C@](C)(CCl)[C@@H]1C
- C[C@H]1CC(C)(Cl)C[C@@H]1C: ΔE -19.9 ± 0.6 kcal/mol, barrier 55.1 ± 0.6 kcal/mol
- C=C[C@@H](C)C[C@H](C)CCl: ΔE 0.3 ± 0.6 kcal/mol, barrier 64.8 ± 2.1 kcal/mol
- C=C(CCl)CC(C)CC: ΔE 0.2 ± 0.6 kcal/mol, barrier 67.0 ± 2.1 kcal/mol
- C/C=C(/C)CCl.C=CC: ΔE 23.1 ± 0.7 kcal/mol, barrier 68.6 ± 2.1 kcal/mol
- CCC(C)C/C(C)=C\Cl: ΔE -1.4 ± 0.6 kcal/mol, barrier 70.0 ± 2.1 kcal/mol
- C/C=C/C.C=C(C)CCl: ΔE 21.9 ± 0.6 kcal/mol, barrier 74.2 ± 2.1 kcal/mol
- C=CC(C)C(C)(C)CCl: ΔE 0.8 ± 0.6 kcal/mol, barrier 98.6 ± 0.6 kcal/mol
- C=CCC(C)(CC)CCl: ΔE 0.8 ± 0.6 kcal/mol, barrier 99.5 ± 0.6 kcal/mol

---

C=C/N=C(\F)Cl.CO[SiH3]
- CO[SiH2]C/C=N/C(F)Cl: ΔE -32.9 ± 0.6 kcal/mol, barrier 46.9 ± 0.6 kcal/mol

---

CC(=O)/C(C)=C\C(C)O
- C/C(O)=C(C)/C=C(\C)O: ΔE 4.4 ± 0.4 kcal/mol, barrier 36.9 ± 0.4 kcal/mol
- CC1=C[C@H](C)O[C@@]1(C)O: ΔE -6.1 ± 0.4 kcal/mol, barrier 36.9 ± 0.4 kcal/mol
- CC(=O)C/C(C)=C(/C)O: ΔE -5.6 ± 0.4 kcal/mol, barrier 39.2 ± 0.4 kcal/mol
- C=C(O)/C(C)=C\C(C)O: ΔE 13.7 ± 0.4 kcal/mol, barrier 69.5 ± 0.4 kcal/mol
- C=C/C=C(/C)C(C)=O.O: ΔE 13.1 ± 0.4 kcal/mol, barrier 72.5 ± 0.4 kcal/mol
- CC=C=C(C)C(C)=O.O: ΔE 21.4 ± 0.4 kcal/mol, barrier 73.7 ± 0.4 kcal/mol